[1,3] hydrogen shift, calculated barrier (gas phase, electronic energies; closed-shell steps only; machine-learned potential)

barrier in eV
CSC(S)(Br)C=O>>C[SH+]C([S-])(Br)C=O  1.57 ± 0.02
CCCSC(CCN=S)SS>>CCCSC(C/C=N/S)SS  2.41 ± 0.09
C=CCC(=S)CF>>C=C/C=C(/S)CF  2.43 ± 0.02
S=C1CCP2CC1SC=N2>>SC1=C2CP(CC1)N=CS2  2.62 ± 0.03
CO[C@H](N=O)[C@@H](Cl)[C@H](C)CBr>>CO/C(=N/O)[C@@H](Cl)[C@H](C)CBr  2.88 ± 0.03
CN1[C@H](F)C[C@H]1C=O>>CN1/C(=C/O)CC1F  3.15 ± 0.02
C#CC1CCC(=O)O1>>C#CC1CC=C(O)O1  3.46 ± 0.01